Calculated reaction energies (gas phase, electronic energies; products apart, ions in contact; closed-shell steps only)

CO/N=N\N=C(\C)[O-]
* CN=C=O.C[O-].N#N, reaction energy -46.8 ± 0.6 kcal/mol

C#CC(C)/N=C/[SiH3]
* C=C=CC.N#C[SiH3], reaction energy -10.9 ± 0.5 kcal/mol
* CC1=NC([SiH3])C=C1, reaction energy -48.8 ± 0.5 kcal/mol
* C#CC=C.N=C[SiH3], reaction energy 21.6 ± 0.5 kcal/mol

O=C(CF)OC(=O)Cc1ccc(C(F)(F)F)cc1
* O=C(CF)OC(=O)CC1=C=CC(C(F)(F)F)=CC1, reaction energy 74.9 ± 1.3 kcal/mol  ([1,5] hydrogen shift)